Easiest reactions found, calculated (electronic energies, gas phase; reactants and products apart)

# CN(S)C(C#N)(CF)ON
1. C/[N+]([S-])=C(\C#N)CF.NO; barrier 147 ± 3 kJ/mol, reaction energy 57 ± 3 kJ/mol
2. CN1SC(=N)C1(CF)ON; barrier 213 ± 9 kJ/mol, reaction energy 32 ± 3 kJ/mol
3. CN(S)C(=C=N)CF.N=O; barrier 238 ± 3 kJ/mol, reaction energy 221 ± 3 kJ/mol
4. CN(S)/C(C#N)=C/F.NO; barrier 249 ± 9 kJ/mol, reaction energy 78 ± 3 kJ/mol
5. CN=S.N=C=C(CF)ON; barrier 261 ± 3 kJ/mol, reaction energy 242 ± 9 kJ/mol
6. C=NS.N=C=C(CF)ON; barrier 265 ± 3 kJ/mol, reaction energy 183 ± 3 kJ/mol

---

# N=C=C1ONS1.OC1=NSCC1
1. N#C[C@]1([C@]2(O)CCSN2)ONS1; barrier 41 ± 4 kJ/mol, reaction energy -171 ± 4 kJ/mol  (addition)

---

# C=C[C@](C)(C(=C)Cl)[C@H](C)O
1. C=C/C(C)=C(/C)Cl.CC=O; barrier 170 ± 3 kJ/mol, reaction energy 32 ± 3 kJ/mol  (loss of acetaldehyde)
2. C=C/C(C)=C(/C)Cl.C=CO; barrier 228 ± 3 kJ/mol, reaction energy 71 ± 3 kJ/mol
3. C[C@H](O)[C@]1(C)[C@H]2CC[C@]21Cl; barrier 252 ± 3 kJ/mol, reaction energy 35 ± 3 kJ/mol
4. C=C(Cl)[C@@]1(C)CCO[C@H]1C; barrier 319 ± 3 kJ/mol, reaction energy -43 ± 3 kJ/mol
5. C=C[C@]1(C)[C@H](Cl)CO[C@H]1C; barrier 327 ± 3 kJ/mol, reaction energy -39 ± 3 kJ/mol
6. C#CCl.C/C=C(\C)C(C)O; barrier 331 ± 3 kJ/mol, reaction energy 183 ± 3 kJ/mol
7. C=CC(C)C(=C)Cl.CC=O; barrier 382 ± 3 kJ/mol, reaction energy 58 ± 3 kJ/mol  (loss of acetaldehyde)

---

# C[C@H]1CC[C@@H](OC#N)C1
1. CC1CC=CC1.N=C=O; barrier 143 ± 3 kJ/mol, reaction energy -24 ± 3 kJ/mol  (loss of isocyanic acid)
2. C#N.CC1CCC(=O)C1; barrier 342 ± 9 kJ/mol, reaction energy -6 ± 3 kJ/mol  (loss of hydrogen cyanide)
3. C[C@@H]1C[C@H]2C[C@@H]1N[C]O2; barrier 352 ± 3 kJ/mol, reaction energy 76 ± 3 kJ/mol
4. [C]1NC[C@H]2CC[C@H](C2)O1; barrier 379 ± 9 kJ/mol, reaction energy 115 ± 3 kJ/mol